Isomers by computed energy, kcal/mol (electronic energies, gas phase; best shapes found; from a machine-learned potential)

C=CC(=C/C)/C=C(\N)CC < C=CC(/C=C(\N)CC)=C\C < CC/C(N)=C/C1=CCC1C < CCCC=C=CC(=N)CC
0.0, 3.4 ± 0.7, 7.4 ± 0.7, 14.6 ± 0.7

---

C/C=[O+]/[B-](F)(F)F < CC(F)OB(F)F < C=C[OH+][B-](F)(F)F
0.0, 4.4 ± 0.5, 13.9 ± 0.5

---

CCOC(C)(C#N)C=O < CCO[C@@]1(C#N)C[C@@H]1O < CCOC(=C=N)CC=O
0.0, 16.0 ± 0.6, 27.1 ± 0.6

---

CC1(Cl)CN=COC(=O)C1 < C=C(Cl)C1CNCOC1=O < C=NCOC(=O)CC(=C)Cl < C=NCOC1C=C(Cl)CO1 < [CH]NCOC(=O)CC(=C)Cl
0.0, 8.6 ± 0.7, 20.6 ± 0.7, 39.0 ± 0.7, 55.1 ± 0.7

---

C=CC(=C)C(C)=N < CC(=N)C1=C(C)C1 < C=C1C/C1=C(\C)N < C=C([NH3+])[C-]1CC1=C
0.0, 26.7 ± 0.5, 27.2 ± 0.5, 82.5 ± 0.5

---

C=C1CCSC(C)O1 < C=C[C@@H]1CS[C@H](C)O1 < C=C=CCSC(C)O
0.0, 3.7 ± 0.6, 27.0 ± 0.6

---

C[C@@]1(Cl)CCO[C@@H]1S < CC(Cl)(C=O)CCS < C[C@@H]1[C@H](Cl)CO[C@@H]1S < CC(Cl)(C=S)CCO < C=C[C@@](C)(Cl)[C@H](O)S
0.0, 0.4 ± 0.6, 2.3 ± 0.6, 10.8 ± 0.6, 11.1 ± 0.6

---

C=C(C)OC(C)C < C/C=C/OC(C)C < C=CCOC(C)C < CC(C)CC1CO1 < CC(C)OC1CC1
0.0, 1.0 ± 0.3, 6.7 ± 0.3, 8.9 ± 0.3, 11.9 ± 0.3

---

CC1(C)CC(CCl)C[NH2+]1 < CC(C)CC(C=[NH2+])CCl < CC(C)(C)C(C=[NH2+])CCl
0.0, 20.6 ± 0.6, 21.2 ± 0.6

---

CCCO/C=C(/CO)C(C)Br < CCCOC/C(CO)=C(\C)Br < CCCOC[C@@]1([C@@H](C)Br)CO1
0.0, 5.5 ± 0.8, 12.6 ± 0.8